Computed barriers and reaction energies (gas phase, no zero-point energy; products apart; ±0.8 kcal/mol)

CCOC(=O)/C(=C/[OH:1])[C:2](=S)[OH:3]>>CCOC(=O)C(C=[O:1])=[C:2]=S.[OH2:3]
broken O1-H4, C2-O3; formed O3-H4
reaction energy 26 kcal/mol, activation energy 33 kcal/mol

CCOC(=O)/C(=C/O)C([OH:1])=[S:2]>>CCOC(=O)/C(=C/O)C(=[O:1])[SH:2]
broken O1-H3; formed S2-H3
reaction energy -6 kcal/mol, activation energy 33 kcal/mol

O/C=C(\C(O)=S)C([O:3][CH2:2][CH3:1])=[O:4]>>O/C=C(\C(O)=S)C(=[O:3])[OH:4].[CH2:1]=[CH2:2]
broken C1-H5, C2-O3; formed O4-H5
reaction energy 23 kcal/mol, activation energy 53 kcal/mol

CCOC(=O)/[C:1](=C/O)[C:2](=S)[OH:3]>>CCOC(=O)/[CH:1]=C/O.S=[C:2]=[O:3]
broken C1-C2, O3-H4; formed C1-H4
reaction energy -2 kcal/mol, activation energy 72 kcal/mol


C=CC(/C(=C\[OH:2])OCC)=[NH:1]>>C=C/C(=C(/C=[O:2])OCC)[NH2:1]
broken O2-H3; formed N1-H3
reaction energy -7 kcal/mol, activation energy 31 kcal/mol

CCO/C(=C/[OH:3])C(=N)[CH:2]=[CH2:1]>>CCOC1=C[O:3][CH:2]([CH3:1])C1=N
broken O3-H4; formed C1-H4, C2-O3
reaction energy -9 kcal/mol, activation energy 60 kcal/mol